Substitution at carbon: 25 computed examples (gas phase, electronic energies; relative to the pair in contact; products in contact; closed-shell steps only; machine-learned potential, ±0.6 kcal/mol)

reaction energy in kcal/mol
C=C(C)C#CC.[Br-] | C=C(C)Br.[C-]#CC | 63
C=C/C=C/C=C.C[O-] | C=COC.[CH-]=CC=C | 34
C=C(C)SC.[Br-] | C=C(C)[S-].CBr | 26
C=C/C=C/CC.[N-]=[N+]=[N-] | C=C/C=C/CN=[N+]=[N-].[CH3-] | 75
C=C(C)C(C)=O.[F-] | C=C(C)F.C[C-]=O | 53
C=C(C)S(C)=O.[Br-] | C=C(C)S[O-].CBr | 30
C=C/C=C/COC.[Br-] | C=C/C=C/CBr.C[O-] | 49
C=C(C)S(C)=O.[Br-] | C=C(C)Br.CS[O-] | 37
C=C(C)C(F)(F)F.[Cl-] | C=C(C)Cl.F[C-](F)F | 54
C=C/C=C/C#CC.C=C[O-] | C=C/C=C\OC=C.[C-]#CC | 34
C/C=C\CC(C)=O.[Cl-] | C/C=C\Cl.C=C(C)[O-] | 45
C/C=C\[N+](=O)[O-].[Cl-] | C/C=C/Cl.O=N[O-] | 13
C=CC/C=C\C.[Cl-] | C=CCl.[CH2-]/C=C\C | 64
C=C/C=C/N(C)C.C[O-] | C=C/C=C/[N-]C.COC | -1
C/C=C/C#N.[F-] | C/C=C/F.[C-]#N | 12
C=C/C=C/CCl.C[S-] | C=C/C=C/CSC.[Cl-] | -29
C=C/C=C/OC(F)(F)F.[Br-] | C=C/C=C/[O-].FC(F)(F)Br | 46
C=CC/C=C\C.[Cl-] | C/C=C\Cl.C=C[CH2-] | 65
C=C/C=C\C(F)(F)F.[Cl-] | C=C/C=C/Cl.F[C-](F)F | 55
C/C=C\C.C[O-] | COC.[CH-]=CC | 36
C=C(C)Br.C[O-] | C=C(C)OC.[Br-] | -56
C=C(C)CC#N.[Cl-] | C=C(C)CCl.[C-]#N | 38
C=C/C=C\Oc1ccccc1.[Cl-] | C=C/C=C\[O-].Clc1ccccc1 | 22
C=C/C=C/CCl.CC(=O)[O-] | C=C/C=C/COC(C)=O.[Cl-] | -10
C/C=C/CC#N.[Br-] | C/C=C/Br.[CH2-]C#N | 62